Calculated start, saddle point and product (gas phase, no zero-point energy; machine-learned potential, ±3 kJ/mol)

CN[C@@H]1C(C)=C=CC[C@H]1C → CC#CCCC(C)/C=N/C

25
reactant, positions in Å
C -1.539 0.749 2.263
N -0.345 1.045 1.486
C -0.420 0.507 0.141
C -0.540 -1.023 0.000
C -1.612 -1.648 -0.826
C 0.558 -1.582 0.488
C 1.776 -1.088 0.680
C 2.128 0.068 -0.241
C 0.861 0.884 -0.656
C 0.615 0.753 -2.158
H -2.389 1.266 1.817
H -1.415 1.124 3.277
H -1.774 -0.321 2.311
H 0.458 0.629 1.945
H -1.282 0.979 -0.342
H -1.392 -2.692 -1.037
H -2.575 -1.595 -0.313
H -1.726 -1.113 -1.771
H 2.414 -1.330 1.520
H 2.830 0.711 0.292
H 2.645 -0.268 -1.142
H 1.048 1.933 -0.422
H 1.471 1.126 -2.718
H 0.468 -0.291 -2.438
H -0.263 1.319 -2.469

25
transition state, 149 kJ/mol above the reactant
C -1.354 0.744 2.309
N -0.205 1.078 1.482
C -0.369 1.057 0.175
C -0.672 -1.538 -0.109
C -1.697 -2.099 -1.001
C 0.447 -1.473 0.426
C 1.559 -0.801 0.890
C 2.045 0.235 -0.078
C 0.866 1.153 -0.643
C 0.594 0.889 -2.117
H -2.184 1.401 2.059
H -1.102 0.875 3.357
H -1.643 -0.294 2.122
H 0.664 0.445 1.687
H -1.363 1.064 -0.252
H -1.474 -3.138 -1.248
H -2.691 -2.063 -0.556
H -1.737 -1.535 -1.933
H 2.186 -1.162 1.692
H 2.806 0.862 0.391
H 2.498 -0.204 -0.970
H 1.228 2.179 -0.527
H 1.482 1.102 -2.711
H 0.327 -0.155 -2.269
H -0.216 1.517 -2.487

25
product, -52 kJ/mol relative to the reactant
C -1.657 2.286 2.403
N -0.528 2.352 1.492
C -0.400 1.396 0.669
C -0.090 -2.576 -0.849
C -0.856 -3.457 -1.725
C 0.548 -1.836 -0.141
C 1.336 -0.971 0.738
C 1.811 0.351 0.121
C 0.717 1.337 -0.330
C 0.159 1.026 -1.718
H -2.277 3.169 2.260
H -1.289 2.311 3.427
H -2.269 1.389 2.263
H 0.756 -0.761 1.639
H -1.116 0.561 0.649
H -0.326 -4.395 -1.886
H -1.828 -3.689 -1.292
H -1.020 -2.991 -2.695
H 2.215 -1.528 1.065
H 2.418 0.846 0.880
H 2.463 0.139 -0.728
H 1.170 2.329 -0.347
H 0.963 0.981 -2.452
H -0.357 0.067 -1.729
H -0.542 1.801 -2.027

Changing bonds at start, saddle and product (Å; atoms numbered as listed): N2-H14 1.01, 1.09, 3.37; C3-C4 1.54, 2.63, 4.26; C7-H14 2.51, 1.73, 1.09


C1NOP1 → C=[NH+]P[O-]

8
reactant, positions in Å
C 0.099 0.675 -0.394
N 1.089 -0.319 0.117
O 0.360 -0.601 1.375
P -1.105 0.015 0.839
H -0.113 0.594 -1.457
H 0.440 1.677 -0.147
H 0.945 -1.182 -0.411
H -1.510 -1.073 0.005

8
transition state, 127 kJ/mol above the reactant
C 0.134 0.667 -0.405
N 1.244 -0.313 -0.244
O 0.170 -0.530 1.659
P -1.046 -0.033 0.792
H -0.169 0.761 -1.452
H 0.484 1.632 -0.049
H 0.841 -1.243 -0.388
H -1.452 -1.153 0.015

8
product, -170 kJ/mol relative to the reactant
C 0.585 0.685 -0.747
N -0.298 -0.217 -0.566
O 0.072 0.266 1.978
P -0.941 -0.530 1.213
H 0.913 0.961 -1.740
H 0.981 1.150 0.151
H -0.701 -0.663 -1.383
H -0.408 -1.865 1.022

Bond lengths, start to saddle to product (Å; atoms in order): C1-P4 1.84, 1.82, 2.77; N2-O3 1.48, 2.20, 2.62; N2-P4 2.33, 2.53, 1.92


C=C1OCC[C@@H]([C@@H](C)P)C1=C → C=C1[C@H]2CCO[C@]1(C)P[C@@H]2C

26
reactant, positions in Å
C -1.405 2.778 -0.138
C -0.525 1.887 0.335
O -0.467 1.677 1.686
C 0.562 0.793 2.118
C 0.422 -0.538 1.412
C 0.673 -0.350 -0.089
C -0.044 -1.388 -0.975
C 0.375 -2.809 -0.602
P -1.902 -1.329 -1.084
C 0.379 1.078 -0.509
C 0.946 1.603 -1.601
H -2.025 3.346 0.538
H -1.518 2.909 -1.200
H 1.542 1.242 1.926
H 0.427 0.700 3.192
H 1.121 -1.263 1.830
H -0.588 -0.906 1.596
H 1.743 -0.506 -0.263
H 0.279 -1.196 -2.003
H 0.028 -3.073 0.398
H -0.041 -3.536 -1.299
H 1.462 -2.907 -0.616
H -2.194 -1.427 0.296
H -2.071 0.072 -1.114
H 0.779 2.633 -1.883
H 1.598 1.007 -2.227

26
transition state, 185 kJ/mol above the reactant
C -1.653 2.151 -0.285
C -0.373 1.848 0.316
O -0.433 1.585 1.645
C 0.647 0.786 2.130
C 0.604 -0.546 1.420
C 0.810 -0.342 -0.089
C -0.048 -1.302 -0.958
C 0.197 -2.756 -0.555
P -1.901 -0.998 -1.097
C 0.560 1.100 -0.504
C 0.984 1.562 -1.695
H -2.372 2.593 0.398
H -1.580 2.695 -1.222
H 1.592 1.307 1.950
H 0.485 0.695 3.200
H 1.360 -1.218 1.824
H -0.373 -0.992 1.616
H 1.850 -0.578 -0.330
H 0.301 -1.168 -1.985
H -0.201 -2.965 0.439
H -0.284 -3.438 -1.254
H 1.268 -2.975 -0.544
H -2.184 -1.151 0.288
H -2.043 1.097 -0.612
H 0.761 2.567 -2.022
H 1.583 0.943 -2.350

26
product, -58 kJ/mol relative to the reactant
C -1.674 2.219 -0.619
C -0.923 1.009 -0.120
O -1.018 1.018 1.317
C 0.187 0.671 1.984
C 0.813 -0.595 1.420
C 0.998 -0.468 -0.113
C 0.069 -1.403 -0.917
C 0.099 -2.878 -0.553
P -1.631 -0.621 -0.820
C 0.524 0.896 -0.535
C 1.210 1.793 -1.238
H -1.188 3.132 -0.275
H -1.729 2.224 -1.707
H 0.901 1.499 1.911
H -0.086 0.548 3.030
H 1.776 -0.756 1.905
H 0.182 -1.446 1.666
H 2.039 -0.633 -0.393
H 0.366 -1.305 -1.965
H -0.239 -3.056 0.467
H -0.553 -3.448 -1.215
H 1.108 -3.280 -0.651
H -1.989 -1.155 0.440
H -2.687 2.204 -0.220
H 0.767 2.726 -1.555
H 2.239 1.606 -1.520

Changing bonds at start, saddle and product (Å; atoms numbered as listed): P9-H24 1.41, 2.16, 3.08; C1-H24 2.95, 1.17, 1.09; C2-P9 3.78, 3.53, 1.91